Computed reactions, easiest found (gas phase, electronic energies; reactants and products apart)

{
  "reactant": "C[C@@H]1C[C@](Cl)(OC#N)O1",
  "reactions_kcal_mol": [
    {
      "product": "CC1C=C(Cl)O1.N=C=O",
      "barrier": 31.2,
      "reaction_energy": 3.4,
      "error": 0.6,
      "type": "loss of isocyanic acid"
    },
    {
      "product": "C=CCC(=O)Cl.N=C=O",
      "barrier": 41.1,
      "reaction_energy": -26.9,
      "error": 0.7,
      "type": "loss of isocyanic acid"
    },
    {
      "product": "CC1C=C(OC#N)O1.Cl",
      "barrier": 48.1,
      "reaction_energy": 30.3,
      "error": 0.6,
      "type": "loss of hydrogen chloride"
    },
    {
      "product": "C=CC.N#COC(=O)Cl",
      "barrier": 48.5,
      "reaction_energy": 7.8,
      "error": 0.6,
      "type": "retro-[2+2] cycloaddition"
    },
    {
      "product": "CC(CC(=O)Cl)N=C=O",
      "barrier": 50.9,
      "reaction_energy": -47.2,
      "error": 0.6
    },
    {
      "product": "CC(CC(=O)Cl)OC#N",
      "barrier": 57.5,
      "reaction_energy": -21.9,
      "error": 0.6
    }
  ]
}


{
  "reactant": "O=NC1=CC1=O.O=NC=C=CF",
  "reactions_kcal_mol": [
    {
      "product": "O=NC1=C([O-])C1/C(C=[N+]=O)=C\\F",
      "barrier": 12.4,
      "reaction_energy": -39.6,
      "error": 2.2,
      "type": "addition"
    }
  ]
}


{
  "reactant": "CC(O)(C=O)N=C=C=O",
  "reactions_kcal_mol": [
    {
      "product": "C/C(O)=C/OC(=O)C#N",
      "barrier": 12.0,
      "reaction_energy": -42.4,
      "error": 0.6,
      "type": "[3,3] sigmatropic shift"
    },
    {
      "product": "CC(=O)C=O.N#CC=O",
      "barrier": 16.8,
      "reaction_energy": -20.1,
      "error": 0.7
    },
    {
      "product": "C=C(O)C=O.N#CC=O",
      "barrier": 19.8,
      "reaction_energy": -17.9,
      "error": 0.7
    }
  ]
}


{
  "reactant": "C/C=N/C(CC)=C(\\C)OC",
  "reactions_kcal_mol": [
    {
      "product": "CCC1=N[C@@H](C)[C@]1(C)OC",
      "barrier": 33.9,
      "reaction_energy": 1.5,
      "error": 0.7,
      "type": "ring closure (ring of 4)"
    },
    {
      "product": "C=CN/C(CC)=C(\\C)OC",
      "barrier": 66.8,
      "reaction_energy": 4.4,
      "error": 0.7,
      "type": "[1,3] hydrogen shift"
    }
  ]
}